Calculated reactions (gas phase, electronic energies; relative to separate molecules)

C#CC(C)OC(=C)CC

| product | barrier (kcal/mol) | kind |
|---|---|---|
| CC=C=CCC(=O)CC | 29.7 ± 0.4 | [3,3] sigmatropic shift |
| C#CC=C.CCC(C)=O | 46.2 ± 0.4 |  |

* * *

O=C(O)C/C=[O+]\CCl

| product | barrier (kcal/mol) | kind |
|---|---|---|
| [O+]#CCC(O)OCCl | 19.4 ± 0.6 | [1,3] shift of a group |
| C=C(O)/[O+]=C/OCCl | 34.4 ± 0.6 | [1,3] shift of a group |
| OC(=[OH+])C[C@H]1O[C@H]1Cl | 37.6 ± 0.6 |  |
| C=[O+]C(CCl)C(=O)O | 43.6 ± 0.6 |  |

* * *

CC(C)(BO)C/N=N/S

| product | barrier (kcal/mol) | kind |
|---|---|---|
| CC(C)(BO)CNN=S | 29.0 ± 0.6 | [1,3] hydrogen shift |
| C=C(C)BO.C=NNS | 52.0 ± 0.6 |  |
| CC(C)(BO)/C=N/NS | 65.2 ± 0.6 | [1,3] hydrogen shift |

* * *

C#C/C(O)=N/O.O[C@H]1[C@@H]2CS[C@H]12

| product | barrier (kcal/mol) | kind |
|---|---|---|
| ONC(O)=C=CO[C@H]1[C@@H]2CS[C@@H]21 | 36.8 ± 0.8 | addition |
| O/N=C(O)/C=C/O[C@H]1[C@@H]2CS[C@@H]21 | 45.6 ± 0.8 | addition |